Computed reactions, easiest found (gas phase, no zero-point energy; products apart; closed-shell steps only; machine-learned potential)

From C=NC/C(=N\C=N)SCO

| product | barrier (eV) | reaction energy (eV) |
|---|---|---|
| C=N/C=C(/N=C\N)SCO | 2.14 ± 0.03 | -0.25 ± 0.03 |

---

From C=C(SC(C)=O)C(O)O

| product | barrier (eV) | reaction energy (eV) |
|---|---|---|
| C=C(C=O)SC(C)=O.O | 1.83 ± 0.03 | 0.42 ± 0.03 |
| CC(=O)CC(=S)C(O)O | 2.11 ± 0.03 | 0.07 ± 0.03 |
| C=C(OC(C)=S)C(O)O | 2.45 ± 0.03 | 0.61 ± 0.03 |
| C=C=O.CC(=S)C(O)O | 2.64 ± 0.03 | 1.29 ± 0.03 |
| CC(=O)S[C@]1(C)O[C@H]1O | 2.89 ± 0.03 | 0.55 ± 0.03 |
| C#CC(O)O.CC(O)=S | 2.90 ± 0.03 | 1.92 ± 0.03 |
| C=C=C(O)O.CC(O)=S | 3.45 ± 0.03 | 1.89 ± 0.03 |
| CC1OCC(=C(O)O)S1 | 3.53 ± 0.03 | 0.34 ± 0.03 |

---

From CCC(C)N(C)/C=C\O

| product | barrier (eV) | reaction energy (eV) |
|---|---|---|
| C/N=C/CO.C=CCC | 2.76 ± 0.03 | 0.71 ± 0.03 |
| C/N=C\CO.C=CCC | 2.80 ± 0.03 | 1.04 ± 0.03 |
| C/C=C/C.C/N=C\CO | 2.81 ± 0.03 | 0.93 ± 0.03 |
| C.CCC(C)/N=C/C=O | 2.90 ± 0.09 | -0.02 ± 0.03 |
| CC[C@H]1C[C@@H](O)CN1C | 4.63 ± 0.03 | -0.69 ± 0.03 |
| C[C@H]1[C@@H](O)CN(C)[C@H]1C | 4.69 ± 0.03 | -0.68 ± 0.03 |